[3,3] sigmatropic shift, calculated barrier (gas phase, electronic energies; closed-shell steps only)

(barrier; kcal/mol)
- C=NCC/C(=C/Cl)CO → C=NCC(Cl)C(=C)CO: 31.4 ± 0.6
- C=C=C1CSC(=O)C1 → C=C1CC(=S)OC1=C: 67.1 ± 2.1
- O=C(CO)SCC=S → C=CSOC(=S)CO: 47.5 ± 0.6
- C=C[C@@H](C)[C@](C)(Br)C=O → C/C=C/CO/C=C(/C)Br: 50.4 ± 0.6
- CC#CC1CCC(=O)N1 → CC1=C=CCCC(=N)O1: 65.2 ± 0.6
- CC#CC(O)(F)N(C)C#N → CN=C=NC(C)=C=C(O)F: 41.5 ± 0.7